Substituent effects on [R]C(Br)CC (loss of hydrogen bromide), computed (electronic energies, gas phase; closed-shell steps only; lowest routes found; from a machine-learned potential)

R = methoxymethyl: CCC(Br)COC → Br.C/C=C/COC

barrier, eV
CCC(Br)OC → Br.C/C=C/OC: 1.62 ± 0.02
CCC(Br)P(C)C → Br.C/C=C/P(C)C: 1.81 ± 0.02
CCC(Br)c1ccc(OC)cc1 → Br.C/C=C/c1ccc(OC)cc1: 1.88 ± 0.04
CCC(S)Br → Br.C/C=C/S: 1.94 ± 0.02
CCC(Br)c1ccc(C)cc1 → Br.C/C=C/c1ccc(C)cc1: 1.99 ± 0.03
CCC(Br)c1ccc(F)cc1 → Br.C/C=C/c1ccc(F)cc1: 2.02 ± 0.03
C=C(C)C(Br)CC → Br.C=C(C)/C=C/C: 2.06 ± 0.02
C=CC(Br)CC → Br.C=C/C=C/C: 2.11 ± 0.02
CCC(Br)C(C)(C)C → Br.C/C=C/C(C)(C)C: 2.12 ± 0.03
CCC(Br)CN → Br.C/C=C/CN: 2.17 ± 0.02
CCC(Br)c1ccc(C(F)(F)F)cc1 → Br.C/C=C/c1ccc(C(F)(F)F)cc1: 2.18 ± 0.04
CCC(Br)B(O)O → Br.C/C=C/B(O)O: 2.18 ± 0.02
CCC(Br)CC(C)=O → Br.C/C=C/CC(C)=O: 2.20 ± 0.02
CCC(Br)[Si](C)(C)C → Br.C/C=C/[Si](C)(C)C: 2.20 ± 0.02
CCC(Br)C1CCC1 → Br.C/C=C/C1CCC1: 2.22 ± 0.03
CCC(Br)C(C)C → Br.C/C=C/C(C)C: 2.22 ± 0.02
CCC(Br)CCO → Br.C/C=C/CCO: 2.22 ± 0.02
CCC(Br)c1ccncc1 → Br.C/C=C/c1ccncc1: 2.22 ± 0.03
CCC(C)Br → Br.C/C=C/C: 2.27 ± 0.02
C#CC(Br)CC → Br.C#C/C=C/C: 2.27 ± 0.02
CCC([SiH3])Br → Br.C/C=C/[SiH3]: 2.29 ± 0.02
CCC(Br)C(N)=O → Br.C/C=C/C(N)=O: 2.29 ± 0.02
CCC(Br)COC → Br.C/C=C/COC: 2.33 ± 0.02
C#CCC(Br)CC → Br.C#CC/C=C/C: 2.38 ± 0.02
CCC(Cl)Br → Br.C/C=C/Cl: 2.38 ± 0.02
CC[C@@H](Br)[C@@H]1CO1 → Br.C/C=C/C1CO1: 2.38 ± 0.02
CCC(Br)CCl → Br.C/C=C/CCl: 2.39 ± 0.02
CCC(Br)C(C)=O → Br.C/C=C/C(C)=O: 2.42 ± 0.02
CCC(Br)C=O → Br.C/C=C/C=O: 2.43 ± 0.02
CCC(Br)CC#N → Br.C/C=C/CC#N: 2.49 ± 0.02
CCCBr → Br.C=CC: 2.52 ± 0.02
CCC(Br)C(=O)O → Br.C/C=C/C(=O)O: 2.53 ± 0.02
CCC(Br)S(C)=O → Br.C/C=C/S(C)=O: 2.59 ± 0.02